Loss of ethanol, calculated (gas phase, no zero-point energy; products apart; closed-shell steps only; machine-learned potential, ±1.7 kJ/mol)

reaction energy in kJ/mol
- CCO[C@H](O)C[C@@H](C)CC → CCC(C)CC=O.CCO: 59
- C=CCC(NO)OCC → C=CC/C=N/O.CCO: 31
- CC=C=C(OCC)C(C)C → CC=C=C=C(C)C.CCO: 102
- C[C@H](O)[C@H](O)CCO → CC(O)C=O.CCO: 65
- C[C@H](O)[C@H](O)[SiH3] → CCO.O=C[SiH3]: 98
- CC(C)[C@H](O)[C@@H](O)CCO → CC(C)/C(O)=C/O.CCO: 86